Isomers by computed energy, kJ/mol (gas phase, no zero-point energy; best shapes found; ±2 kJ/mol)

NCC(=O)NCBr  0
N=C(CN)OCBr  88
N/C=C(/O)NCBr  94

---

CC(=N)[C@](C)(F)[C@@H](C)F  0
C=C(N)[C@](C)(F)[C@@H](C)F  14
C[C@@]1(F)[C@H](F)C[C@]1(C)N  40

---

C/C=C(N)\C(C)=N/C  0
CN=C=C(N)C(C)C  60
C/N=C\[C@]1(N)C[C@@H]1C  62
CN[C]C(=N)C(C)C  119

---

C/C=C(\C=O)CN/C=N/C  0
C=N[C@H]1NC[C@@]1(C=O)CC  74
C=NC(N=C)/C(=C\O)CC  83
CC/C1=C\OC/N=C/NC1  189

---

CCNC(=O)C(N)Br  0
CC/N=C(/O)C(N)Br  66
CCN/C(O)=C(\N)Br  106

---

CSC(N)C(=O)NCN(C)C  0
CSC(N)C(=O)CN(C)CN  54
CSC(N)/C([O-])=N/C[NH+](C)C  66